Loss of hydrogen bromide: 12 computed examples (gas phase, no zero-point energy; products apart; closed-shell steps only; ±0.6 kcal/mol)

(barrier, reaction energy; kcal/mol)
- CC(N)(Br)C1=CC1=O → Br.CC(=N)C1=CC1=O: 24.1, 17.8
- NC(Br)(CO)C(=O)S → Br.N=C(CO)C(=O)S: 34.5, 15.8
- C=CC1(Br)CCSC1 → Br.C=CC1=CSCC1: 47.0, 13.4
- CCC(C)(F)C(C)(C)Br → Br.C=C(C)C(C)(F)CC: 48.0, 20.5
- N[C@H]1N=C[C@@H](Br)C[C@@H]1F → Br.N[C@H]1N=CC=C[C@@H]1F: 51.6, 19.7
- CCC(C)(O)Br → Br.CCC(C)=O: 27.7, 9.9
- CC(C)/C=C(/N)Br → Br.CC(C)C=C=N: 33.9, 23.4
- C=CC1(Br)CCSC1 → Br.C=CC1=CCSC1: 46.5, 14.9
- CCC(C)(O)Br → Br.C=C(O)CC: 35.6, 21.6
- CC(C)=C(Br)C(O)([SiH3])CN → Br.CC(C)=C([SiH3])C(=O)CN: 42.0, 0.3
- C=CC1(Br)CCSC1 → Br.C=C=C1CCSC1: 60.4, 32.0
- CN1CC1(C)Br → Br.CC1=CN1C: 59.5, 56.7